Easiest reactions found, calculated (electronic energies, gas phase; products apart; closed-shell steps only)

product, barrier, reaction energy (kJ/mol)

Reactions of CS(=O)(=O)[SiH2]OCCCO
CS(=O)O[SiH2]OCCCO	55 ± 3	-97 ± 3  ([1,2] shift of a group)
CS(=O)(O)=[SiH]OCCCO	222 ± 3	158 ± 3  ([1,3] hydrogen shift)
C=CCO.CS(=O)(=O)[SiH2]O	255 ± 3	71 ± 3
C=S(=O)(O)[SiH2]OCCCO	257 ± 3	186 ± 3  ([1,3] hydrogen shift)
C=CCO[SiH2]S(C)(=O)=O.O	298 ± 3	67 ± 3  (loss of water)

Reactions of OC[SiH2]OCc1ccc(Cl)cc1
C[SiH](O)OCc1ccc(Cl)cc1	251 ± 4	-237 ± 4
C=C1C=CC(Cl)=CC1.O=[SiH]CO	271 ± 4	221 ± 4
OC[Si@H]1OCC2=C[C@H]1C(Cl)=CC2	297 ± 4	184 ± 4
OC[Si@H]1OCC2=C[C@@H]1C(Cl)=CC2	301 ± 4	189 ± 4
OC[Si@H]1OC[C@@H]2C=CC(Cl)=C[C@H]21	317 ± 4	56 ± 4
Cc1ccc(Cl)cc1.O=[SiH]CO	318 ± 4	87 ± 4
C=O.[H][H].[SiH-]=[O+]Cc1ccc(Cl)cc1	331 ± 4	291 ± 4

Reactions of O=CCO[SiH3]
C1CO[SiH2]O1	208 ± 2	-160 ± 1
[OH+]=CCO[SiH2-]	272 ± 9	261 ± 9  ([1,5] hydrogen shift)
O/C=C/O[SiH3]	293 ± 2	40 ± 1  ([1,3] hydrogen shift)
O=C1CO[SiH2]1.[H][H]	311 ± 2	134 ± 1  (loss of hydrogen)
O=C=CO[SiH3].[H][H]	327 ± 2	193 ± 2  (loss of hydrogen)
C=C=O.O[SiH3]	363 ± 2	38 ± 1  (loss of ketene)

Reactions of CN(C)[SiH2]OCCCO
C=CCO.CN(C)[SiH2]O	304 ± 3	62 ± 3
C=CCO[SiH2]N(C)C.O	311 ± 3	57 ± 3  (loss of water)
C=CO.CO[SiH2]N(C)C	384 ± 9	97 ± 3
C.C/N=[SiH]\OCCCO	430 ± 9	130 ± 3  (loss of methane)
CN[SiH](C)OCCCO	462 ± 9	-77 ± 3

Reactions of FCCO[SiH2]CF
FCCOC[SiH2]F	202 ± 3	-55 ± 2
C[SiH](F)OCCF	218 ± 2	-284 ± 2
C=CO[SiH2]CF.F	280 ± 2	43 ± 2  (loss of hydrogen fluoride)
CCO[SiH](F)CF	304 ± 2	-244 ± 2
C=CF.O[SiH2]CF	317 ± 2	53 ± 2
C=[SiH]OCCF.F	327 ± 2	109 ± 2  (loss of hydrogen fluoride)

Reactions of C=C(C)CO[SiH3]
C=C(C)C.O=[SiH2]	211 ± 2	96 ± 2
CC1CO[SiH2]C1	229 ± 2	-99 ± 2
CC1=C[SiH2]OC1.[H][H]	289 ± 2	29 ± 2  (loss of hydrogen)
C=C1CO[SiH2]C1.[H][H]	301 ± 2	54 ± 2  (loss of hydrogen)
C=C(C)C=O.[SiH4]	329 ± 2	154 ± 2
C=C(C)[SiH3].C=O	353 ± 2	177 ± 2  (loss of formaldehyde)